Lowest calculated barriers found (gas phase, electronic energies; reactants and products apart; closed-shell steps only)

reaction, reaction energy, barrier (kcal/mol)
N[C@@H]1C[C@@H]1S >> CC(N)C=S  -10.7 ± 0.3  56.4 ± 0.3
N[C@@H]1C[C@@H]1S >> C=C(N)CS  -14.8 ± 0.3  65.7 ± 0.4
N[C@@H]1C[C@@H]1S >> [NH3+][C@@H]1[CH-][C@@H]1S  61.8 ± 0.4  67.4 ± 0.4
CN(CCCO)OC(=O)Cl >> C/N=C/CCO.O=C(O)Cl  -26.2 ± 0.7  35.8 ± 0.7
CN(CCCO)OC(=O)Cl >> C=NCCCO.O=C(O)Cl  -21.8 ± 0.7  36.4 ± 0.7
CN(CCCO)OC(=O)Cl >> CN(O)CCCOC(=O)Cl  -4.5 ± 0.7  53.5 ± 0.7
C[Si@@H]1C[C@H]1N=C=O >> C=C[SiH](C)OC#N  -28.8 ± 0.5  42.2 ± 0.6
C[Si@@H]1C[C@H]1N=C=O >> C=[Si](C)/C=N\C=O  21.9 ± 0.5  52.7 ± 0.5
C[Si@@H]1C[C@H]1N=C=O >> C=C[SiH](C)N=C=O  -49.6 ± 0.5  56.5 ± 0.5
C[Si@@H]1C[C@H]1N=C=O >> C[SiH]1C=C1.N#CO  43.4 ± 0.5  58.1 ± 0.5
C[Si@@H]1C[C@H]1N=C=O >> C=[SiH]C/C=N/C=O  24.2 ± 0.5  60.2 ± 0.5
C[Si@@H]1C[C@H]1N=C=O >> C/[SiH]=C/C=N\C=O  16.1 ± 0.5  66.3 ± 2.1
BC1(OC=C)C(C)=C1CC >> BC1=C(C)C1(CC)CC=O  -15.7 ± 0.7  30.8 ± 0.8
BC1(OC=C)C(C)=C1CC >> BC1=C(CC)C1(C)CC=O  -15.9 ± 0.7  30.9 ± 0.7
BC1(OC=C)C(C)=C1CC >> B[C@@]12O[C@H](C)[C@]1(CC)C2=C  -2.9 ± 0.7  53.3 ± 0.7
C=CC#COCN >> C=CC=C=O.C=N  -9.8 ± 0.5  19.6 ± 0.5
C=CC#COCN >> C=CC#CO.C=N  21.6 ± 0.5  38.9 ± 0.5
CC(BS)/C=C(\S)CCF >> CC(BS)CC(=S)CCF  0.1 ± 0.7  49.2 ± 0.7
CC(BS)/C=C(\S)CCF >> C/C=C(/[BH2-]S)C(=[SH+])CCF  46.5 ± 0.7  50.9 ± 0.7
CC(BS)/C=C(\S)CCF >> C[C@@H]1BS[C@](S)(CCF)C1  -14.8 ± 0.7  51.6 ± 2.2
CC(BS)/C=C(\S)CCF >> B=S.CC/C=C(\S)CCF  14.1 ± 0.7  53.7 ± 0.7
CC(BS)/C=C(\S)CCF >> C=C/C(S)=C/C(C)BS.F  9.3 ± 0.7  60.6 ± 0.7
CC(BS)/C=C(\S)CCF >> C.FCCC(=S)/C=C/BS  13.1 ± 0.7  63.2 ± 0.7
CC1=C[SiH2]C(=O)C=N1 >> CC1=NCC(=O)[SiH]=C1  14.2 ± 0.6  37.1 ± 0.6
CC1=C[SiH2]C(=O)C=N1 >> CC1=[N+]=CC([O-])=[SiH]C1  27.0 ± 0.6  44.8 ± 0.6
CC1=C[SiH2]C(=O)C=N1 >> Cc1c[siH]c(O)cn1  -3.1 ± 0.6  63.4 ± 0.6
CC1=C[SiH2]C(=O)C=N1 >> CC1=C[SiH2]C(O)=C=N1  28.9 ± 0.6  71.8 ± 2.1
O=C1CCC(CCS)C1 >> C=C(O)CC/C=C/CS  26.8 ± 0.6  72.2 ± 0.6
O=C1CCC(CCS)C1 >> OC1=CCC(CCS)C1  11.6 ± 0.6  75.8 ± 0.7
O=C1CCC(CCS)C1 >> OC1=CC(CCS)CC1  11.5 ± 0.6  75.8 ± 0.7
O=C1CCC(CCS)C1 >> C=S.CC1CCC(=O)C1  26.3 ± 0.6  82.9 ± 0.6
O=C1CCC(CCS)C1 >> C=C(CCS)CCC=O  22.5 ± 0.6  86.5 ± 0.6
O=C1CCC(CCS)C1 >> CCC(C=C=O)CCS  22.5 ± 0.6  87.5 ± 0.6
O=C1CCC(CCS)C1 >> CC(CC=C=O)CCS  22.7 ± 0.6  87.9 ± 0.6
CCC(CCl)(OC)C(C)=O >> C=O.CC/C(CCl)=C(\C)O  20.0 ± 0.7  59.3 ± 0.7
CCC(CCl)(OC)C(C)=O >> CCCC(Cl)(OC)C(C)=O  -1.8 ± 0.7  60.9 ± 0.7
CCC(CCl)(OC)C(C)=O >> C=C.CO/C(CCl)=C(\C)O  38.4 ± 0.7  63.5 ± 0.7
CCC(CCl)(OC)C(C)=O >> C=C.CO/C(CCl)=C(/C)O  35.1 ± 0.7  65.7 ± 0.7
CCC(CCl)(OC)C(C)=O >> C/C=C(/CCl)C(C)=O.CO  16.5 ± 0.7  72.5 ± 0.7
CCC(CCl)(OC)C(C)=O >> C=C(O)C(CC)(CCl)OC  12.1 ± 0.7  73.9 ± 0.7
CCC(CCl)(OC)C(C)=O >> CC/C(=C/Cl)C(C)=O.CO  17.7 ± 0.7  74.2 ± 0.7
CCC(CCl)(OC)C(C)=O >> C/C=C(/CCl)OC.CC=O  27.3 ± 0.7  82.7 ± 0.7
CCC(CCl)(OC)C(C)=O >> C=C=O.CCC(CCl)OC  28.5 ± 0.7  93.2 ± 0.7
C[C@@H](S)[C@@H](N)Br.C[SiH2]C(=S)Cl >> C[SiH2][C@@](S)(Cl)S[C@H](C)[C@@H](N)Br  -15.2 ± 0.8  24.6 ± 0.8
C[C@@H](S)[C@@H](N)Br.C[SiH2]C(=S)Cl >> C[SiH2][C@H](Cl)SN[C@@H](Br)[C@@H](C)S  -7.1 ± 0.8  47.9 ± 0.8
C/N=C1\[C]NC(O)O1 >> CN=C=C=N.O=CO  15.2 ± 0.6  28.9 ± 0.6
C/N=C1\[C]NC(O)O1 >> C/N=C1\C=NC(O)O1  -32.0 ± 0.6  48.1 ± 0.6
C/N=C1\[C]NC(O)O1 >> C/N=C(/O)[C]NC=O  5.3 ± 0.6  49.9 ± 0.6
C/N=C1\[C]NC(O)O1 >> C/N=C1\[C]N=CO1.O  43.3 ± 2.1  62.8 ± 0.6
C=C1O[C@@H]2N(CC)[C@]2(F)O1 >> C=C1O/C(=N\CC)C(F)O1  -27.1 ± 0.7  41.2 ± 0.7
C=C1O[C@@H]2N(CC)[C@]2(F)O1 >> C=C1OCC(F)(/N=C/C)O1  -26.8 ± 0.7  55.4 ± 0.7
C=C1O[C@@H]2N(CC)[C@]2(F)O1 >> C[C@H]1N2[C@H]3O[C@]1(C)O[C@]32F  -20.3 ± 0.7  85.2 ± 0.7